Isomers by computed energy, kJ/mol (electronic energies, gas phase; best shapes found; machine-learned potential)

C=C=CCc1ccc(Cl)cc1  0
C#CCC1C=C(Cl)C=CC1=C  127 ± 3
C=C1[C@H]2C=C3C[C@@H]1[C@H]3C=C2Cl  215 ± 3
C=C1[C@H]2C[C@@]23C=C[C@]1(Cl)C=C3  220 ± 4

---

CN/C(C)=N/C(=O)Cl  0
C/N=C(\C)NC(=O)Cl  7 ± 2
CC(=N)N(C)C(=O)Cl  15 ± 2

---

CNBC(Cl)/C(C)=C(/C)C=N  0
CC1=C(C)C(Cl)BN(C)NC1  78 ± 3
C=NBC(Cl)/C(C)=C(/C)CN  79 ± 3
CC1=C(C)C2N[NH+](C)[BH-]2C1Cl  133 ± 3
C[C@H]1CNN(C)B2[C@H](Cl)[C@]21C  202 ± 3

---

C=CC(=C)O  0
C=C/C=C/O  7 ± 1
C=CC1CO1  82 ± 1
C=C=CCO  85 ± 1

---

CC(=O)N(C)C1CC=NC1  0
C=C(/C=C/N)N(C)C(C)=O  40 ± 3
C=C(CC=N)N(C)C(C)=O  58 ± 3
CC(=O)N(C)C1(C)CC=N1  78 ± 3
CN1/C(=C\C=N)CC1(C)O  115 ± 3

---

C=C/C=C\C=C\C(F)F  0
C/C=C\C#CCC(F)F  48 ± 3
C=CC=C=CCC(F)F  56 ± 3
C/C=C\C1=CC1C(F)F  125 ± 3